Lowest calculated barriers found (gas phase, electronic energies; relative to the pair in contact; products in contact)

reaction, barrier, reaction energy (kcal/mol)
[F-].c1ccc(OC2CO2)cc1>>O=CCF.[O-]c1ccccc1,8.7 ± 0.8,-20.1 ± 0.8
[F-].c1ccc(OC2CO2)cc1>>[O-]CC(F)Oc1ccccc1,18.9 ± 0.8,-5.3 ± 0.8
[F-].c1ccc(OC2CO2)cc1>>Fc1ccccc1.O=CC[O-],27.8 ± 0.8,-0.5 ± 0.8
[F-].c1ccc(OC2CO2)cc1>>FC1CO1.[O-]c1ccccc1,36.4 ± 0.8,-2.5 ± 0.8
[F-].c1ccc(OC2CO2)cc1>>C=C([O-])Oc1ccccc1.F,44.6 ± 2.1,-39.7 ± 0.8
[F-].c1ccc(OC2CO2)cc1>>F.[O-]/C=C/Oc1ccccc1,52.1 ± 2.1,-30.5 ± 0.8
[F-].c1ccc(OC2CO2)cc1>>[CH2-]OC(F)Oc1ccccc1,67.5 ± 0.8,25.2 ± 0.8